Easiest reactions found, calculated (gas phase, electronic energies; products apart; ±0.03 eV)

reaction, reaction energy, barrier (eV)
N[C@@H]1NC(=O)[C@H]1C(F)(F)F>>N/C=C/C(F)(F)F.N=C=O  0.30  1.47
N[C@@H]1NC(=O)[C@H]1C(F)(F)F>>N=CN.O=C=CC(F)(F)F  1.20  1.98
N[C@@H]1NC(=O)[C@H]1C(F)(F)F>>N=CNC(=O)CC(F)(F)F  -0.26  4.07